Loss of ethylene, calculated barrier and reaction energy (gas phase, no zero-point energy; products apart; closed-shell steps only; machine-learned potential, ±2 kJ/mol)

(barrier, reaction energy; kJ/mol)
CCOC(C#CC=O)CC>>C=C.CCC(O)C#CC=O  299  83
CCOC(S)(Cl)Br>>C=C.OC(S)(Cl)Br  259  85
CC[C@]1(C)N=CO[C@@H]1N>>C=C.CC1=NCOC1N  299  134
C=CC(N)(OCC)C(C)=S>>C=C.C=CC(N)(O)C(C)=S  297  63
CCN(/C=N/N)CN>>C=C.NCN/C=N/N  328  88
CCOC(N)(C=O)CC>>C=C.CCC(N)(O)C=O  306  62